Calculated reactions, lowest barriers found (gas phase, electronic energies; reactants and products apart; machine-learned potential, ±2 kJ/mol)

{"reactant": "COC(N)(O)SC", "reactions_kj_mol": [{"product": "COC(N)=O.CS", "reaction_energy": -50, "barrier": 111, "type": "loss of methanethiol"}, {"product": "CO.CSC(N)=O", "reaction_energy": -27, "barrier": 156, "type": "loss of methanol"}, {"product": "COC(=O)SC.N", "reaction_energy": -38, "barrier": 160, "type": "loss of ammonia"}, {"product": "COC(=N)O.CS", "reaction_energy": 24, "barrier": 166, "type": "loss of methanethiol"}, {"product": "COC(=N)SC.O", "reaction_energy": 22, "barrier": 207, "type": "loss of water"}, {"product": "CO.CSC(=N)O", "reaction_energy": 40, "barrier": 217, "type": "loss of methanol"}]}
{"reactant": "BCN/C=C/O.C=C=C1NNS1", "reactions_kj_mol": [{"product": "BCN/C=C/O.C=CC1=NNS1", "reaction_energy": -142, "barrier": 50}]}